Calculated reactions, lowest barriers found (electronic energies, gas phase; reactants and products apart; closed-shell steps only; from a machine-learned potential)

{
 "reactant": "C/N=C(\\N)C1(N)CC=C1C",
 "reactions_kj_mol": [
  {
   "product": "C=C/C(C)=C(N)\\C(N)=N\\C",
   "barrier": 134,
   "reaction_energy": -34,
   "error": 3,
   "type": "ring opening"
  },
  {
   "product": "C=C1[C@H]2C[C@]1(N)[C@@]2(N)NC",
   "barrier": 231,
   "reaction_energy": 155,
   "error": 3
  },
  {
   "product": "CC1=C(N)CC1.CN=C=N",
   "barrier": 262,
   "reaction_energy": 102,
   "error": 3
  },
  {
   "product": "C=C1[C@H]2C[C@]1(N)[C@H](N)N2C",
   "barrier": 330,
   "reaction_energy": 54,
   "error": 3
  },
  {
   "product": "C[C@H]1[C@H]2C[C@]1(N)C(=N)N2C",
   "barrier": 338,
   "reaction_energy": -8,
   "error": 9
  }
 ]
}

---

{
 "reactant": "CCOC(N)(F)SC",
 "reactions_kj_mol": [
  {
   "product": "CCOC(=N)SC.F",
   "barrier": 133,
   "reaction_energy": 25,
   "error": 2,
   "type": "loss of hydrogen fluoride"
  },
  {
   "product": "CCOC(=N)F.CS",
   "barrier": 215,
   "reaction_energy": 49,
   "error": 2,
   "type": "loss of methanethiol"
  },
  {
   "product": "CCO.CSC(=N)F",
   "barrier": 264,
   "reaction_energy": 64,
   "error": 2,
   "type": "loss of ethanol"
  },
  {
   "product": "CCF.CSC(N)=O",
   "barrier": 287,
   "reaction_energy": -31,
   "error": 2
  },
  {
   "product": "CCOC(F)([S-])[NH2+]C",
   "barrier": 309,
   "reaction_energy": 85,
   "error": 2,
   "type": "[1,3] shift of a group"
  }
 ]
}

---

{
 "reactant": "CBC(C)=C=O.CCCC(=N)S",
 "reactions_kj_mol": [
  {
   "product": "CCCC1(S)[NH2+]B(C)C(C)=C1[O-]",
   "barrier": 225,
   "reaction_energy": -161,
   "error": 4
  },
  {
   "product": "CC/C=C(/S)[NH2+][BH-](C)C(C)=C=O",
   "barrier": 271,
   "reaction_energy": -31,
   "error": 4,
   "type": "addition"
  }
 ]
}

---

{
 "reactant": "CO[C@]1(C=O)CCC[C@H]1C",
 "reactions_kj_mol": [
  {
   "product": "C=CCC(C)/C(=C\\O)OC",
   "barrier": 268,
   "reaction_energy": 104,
   "error": 2
  },
  {
   "product": "C=O.C[C@@H]1CCC[C@@]12CO2",
   "barrier": 323,
   "reaction_energy": 132,
   "error": 2,
   "type": "loss of formaldehyde"
  }
 ]
}

---

{
 "reactant": "C=C=C(CCN)N(C)CC",
 "reactions_kj_mol": [
  {
   "product": "C=CC(=C)N(C)CC.C=N",
   "barrier": 178,
   "reaction_energy": 35,
   "error": 3
  },
  {
   "product": "C=C.C=C/C(CCN)=N\\C",
   "barrier": 223,
   "reaction_energy": 14,
   "error": 3,
   "type": "loss of ethylene"
  }
 ]
}

---

{
 "reactant": "C/C=N\\C(=O)CCl",
 "reactions_kj_mol": [
  {
   "product": "C=C/N=C(\\O)CCl",
   "barrier": 145,
   "reaction_energy": 33,
   "error": 2,
   "type": "[1,5] hydrogen shift"
  }
 ]
}

---

{
 "reactant": "CCNCN1CC(O)C(=O)S1",
 "reactions_kj_mol": [
  {
   "product": "C=NCC.O=C1SNCC1O",
   "barrier": 256,
   "reaction_energy": 68,
   "error": 3
  },
  {
   "product": "CCN/C=N\\CC(O)C(O)=S",
   "barrier": 280,
   "reaction_energy": -25,
   "error": 3
  },
  {
   "product": "CCNCN(C)SC(=O)C=O",
   "barrier": 412,
   "reaction_energy": 51,
   "error": 3
  }
 ]
}

---

{
 "reactant": "O=C(Cl)C1=CCC=C1F",
 "reactions_kj_mol": [
  {
   "product": "O=C(Cl)C1=C(F)C=CC1",
   "barrier": 112,
   "reaction_energy": -13,
   "error": 3,
   "type": "[1,5] hydrogen shift"
  },
  {
   "product": "O=C(Cl)C1=C(F)CC=C1",
   "barrier": 134,
   "reaction_energy": 0,
   "error": 3,
   "type": "[1,5] hydrogen shift"
  }
 ]
}